Calculated start, saddle point and product (electronic energies, gas phase; ±0.6 kcal/mol)

C=CC(C)P(C)OC → C/C=C/CP(C)OC ([1,3] shift of a group)

Reactant (Å):
C 1.255 2.761 0.379
C 0.293 1.984 -0.122
C 0.445 0.527 -0.432
C -0.224 0.143 -1.749
P -0.146 -0.447 1.047
C -1.946 -0.179 0.921
O -0.153 -1.981 0.436
C 1.015 -2.754 0.676
H 1.079 3.802 0.604
H 2.244 2.368 0.575
H -0.689 2.411 -0.305
H 1.513 0.300 -0.484
H 0.305 0.594 -2.590
H -0.233 -0.937 -1.882
H -1.254 0.497 -1.779
H -2.334 -0.559 -0.023
H -2.167 0.885 1.006
H -2.436 -0.698 1.740
H 1.269 -2.761 1.737
H 1.867 -2.370 0.111
H 0.802 -3.766 0.345

Transition state (Å), 41.4 kcal/mol above it:
C 1.027 2.086 0.598
C 0.209 1.922 -0.525
C 0.538 0.983 -1.508
C -0.438 0.579 -2.574
P 0.799 -0.235 0.495
C -0.999 -0.279 0.938
O 1.179 -1.703 1.173
C 0.361 -2.730 1.715
H 0.658 2.644 1.449
H 2.101 2.045 0.503
H -0.834 2.201 -0.438
H 1.584 0.844 -1.748
H -0.315 1.191 -3.470
H -0.292 -0.459 -2.869
H -1.465 0.693 -2.229
H -1.451 -1.171 0.501
H -1.550 0.589 0.602
H -1.090 -0.351 2.021
H -0.299 -2.354 2.495
H 1.024 -3.478 2.143
H -0.241 -3.198 0.935

Product (Å), at -2.3 kcal/mol:
C 0.773 0.584 0.216
C -0.023 1.208 -0.884
C 0.393 1.316 -2.147
C -0.409 1.914 -3.257
P 0.139 -1.085 0.658
C -1.525 -0.607 1.258
O 0.945 -1.210 2.095
C 1.140 -2.527 2.592
H 0.748 1.192 1.124
H 1.814 0.464 -0.085
H -1.014 1.574 -0.631
H 1.385 0.949 -2.399
H 0.094 2.785 -3.679
H -0.545 1.199 -4.070
H -1.392 2.224 -2.906
H -1.967 -1.449 1.788
H -2.169 -0.371 0.411
H -1.472 0.251 1.929
H 0.206 -2.950 2.968
H 1.850 -2.459 3.411
H 1.538 -3.184 1.818

Bond lengths, start to saddle to product (Å; atoms in order): C3–P5 1.87, 2.36, 3.70; C1–P5 3.56, 2.33, 1.84